Calculated reactions (gas phase, electronic energies; relative to separate molecules; ±0.7 kcal/mol)

Start: CCN(SC)/C(O)=N/O

| product | barrier (kcal/mol) | kind |
|---|---|---|
| CCN(SC)C(=O)NO | 41.6 |  |
| C=S.CC/N=C(/O)NO | 44.6 |  |
| C=C.CS/N=C(\O)NO | 55.1 | loss of ethylene |
| CCN(C#[N+][O-])SC.O | 55.1 | loss of water |

* * *

Start: C=C1CC12NO2.Sc1[c-][nH+][nH]c1

| product | barrier (kcal/mol) | kind |
|---|---|---|
| SC1=CNN[C@@]12C[C@@]21C[C@]12NO2 | 5.8 | [2+1] cycloaddition |
| SC1=CNN[C@@]12C[C@@]21C[C@@]12NO2 | 11.2 | [2+1] cycloaddition |